[1,5] shift of a group, calculated barrier (gas phase, no zero-point energy; closed-shell steps only)

barrier in kcal/mol
COC(=S)/C(C)=C/CO | C=C/C(C)=C(\OC)SO | 87.8 ± 0.6
CC(=O)C(C)=C=C1CC1 | CC1=C(C)OCCC#C1 | 52.8 ± 2.0
O=c1socc1F | O=C/C(F)=C1/OS1 | 45.6 ± 0.5
NC(F)(F)n1nccn1 | NC(F)(F)n1ccnn1 | 61.3 ± 0.7
C=C1CC(O)(Br)C(F)=C1C | CC1=C(CBr)CC(O)=C1F | 33.4 ± 0.7
C=CC#CC(F)(Cl)C(C)=O | CC(=O)CC=C=C=C(F)Cl | 72.2 ± 0.7